Easiest reactions found, calculated (electronic energies, gas phase; reactants and products apart; closed-shell steps only)

reactant: CC1C=C1O.CN=C=C(F)Cl
product: C=N/C(=C(/F)Cl)[C@H]1[C@H](C)[C@@H]1O
barrier: 12.8 ± 0.8 kcal/mol
reaction energy: -66.6 ± 0.8 kcal/mol

reactant: CC1C=C1O.CN=C=C(F)Cl
product: C/N=C/[C@](F)(Cl)[C@H]1C(=O)[C@@H]1C
barrier: 29.6 ± 0.8 kcal/mol
reaction energy: -68.8 ± 0.8 kcal/mol

reactant: CC1C=C1O.CN=C=C(F)Cl
product: CC1=CC1(O)N(C)/C=C(/F)Cl
barrier: 29.7 ± 0.8 kcal/mol
reaction energy: -42.3 ± 0.8 kcal/mol

reactant: CC1C=C1O.CN=C=C(F)Cl
product: CN/C(OC1=CC1C)=C(/F)Cl
barrier: 37.1 ± 0.8 kcal/mol
reaction energy: -27.2 ± 0.8 kcal/mol

reactant: CC1=NCC(C(C)(C)F)N1
product: CC1=NCC(=C(C)C)N1.F
barrier: 62.5 ± 0.7 kcal/mol
reaction energy: 14.1 ± 0.7 kcal/mol

reactant: CC1=NCC(C(C)(C)F)N1
product: C=C1NCC(C(C)(C)F)N1
barrier: 73.9 ± 0.7 kcal/mol
reaction energy: 14.6 ± 0.7 kcal/mol

reactant: CC1=NCC(C(C)(C)F)N1
product: CC1=N[CH-]C(C(C)(C)F)[NH2+]1
barrier: 76.3 ± 0.7 kcal/mol
reaction energy: 60.6 ± 0.7 kcal/mol

reactant: CC1=NCC(C(C)(C)F)N1
product: C=C1[N-]CC(C(C)(C)F)[NH2+]1
barrier: 79.6 ± 0.7 kcal/mol
reaction energy: 55.3 ± 0.7 kcal/mol

reactant: CC1=NCC(C(C)(C)F)N1
product: C=N[C-](C)/[NH+]=C/C(C)(C)F
barrier: 80.3 ± 2.1 kcal/mol
reaction energy: 50.7 ± 0.7 kcal/mol

reactant: CC1=NCC(C(C)(C)F)N1
product: CC(=N)/N=C\CC(C)(C)F
barrier: 92.5 ± 0.7 kcal/mol
reaction energy: 16.0 ± 0.7 kcal/mol

reactant: CC1=NCC(C(C)(C)F)N1
product: CC(C)F.CC1=NCC=N1
barrier: 102.4 ± 0.7 kcal/mol
reaction energy: 22.3 ± 0.7 kcal/mol

reactant: CC1=NCC(C(C)(C)F)N1
product: C/N=C(C)\N=C/C(C)(C)F
barrier: 107.3 ± 0.7 kcal/mol
reaction energy: 26.5 ± 0.7 kcal/mol

reactant: BC#CC(C)S.NCC1CN1S
product: B/C=C(/SN1C[C@H]1CN)[C@@H](C)S
barrier: 38.8 ± 0.8 kcal/mol
reaction energy: -35.0 ± 0.8 kcal/mol

reactant: CC(ON)C(N)=C=S
product: CC1O[NH2+]C([S-])=C1N
barrier: 7.0 ± 0.6 kcal/mol
reaction energy: -6.5 ± 0.6 kcal/mol

reactant: CC(ON)C(N)=C=S
product: NO[C@H]1C[C@]1(N)C=S
barrier: 48.7 ± 2.1 kcal/mol
reaction energy: 3.9 ± 0.6 kcal/mol

reactant: N[C@]12O[C@H]1CC(=O)C2=O
product: NC1C(=O)CC(=O)C1=O
barrier: 36.4 ± 2.1 kcal/mol
reaction energy: -15.0 ± 0.6 kcal/mol

reactant: N[C@]12O[C@H]1CC(=O)C2=O
product: [NH2+]=C1C(=O)C([O-])=CC1O
barrier: 55.2 ± 0.7 kcal/mol
reaction energy: 12.4 ± 0.7 kcal/mol

reactant: N[C@]12O[C@H]1CC(=O)C2=O
product: NC1CC(=O)C(=O)C1=O
barrier: 65.2 ± 0.6 kcal/mol
reaction energy: -7.8 ± 0.6 kcal/mol

reactant: N[C@]12O[C@H]1CC(=O)C2=O
product: N[C@]12O[C@H]1C=C(O)C2=O
barrier: 79.3 ± 0.6 kcal/mol
reaction energy: 3.5 ± 0.6 kcal/mol

reactant: C=C(N)/C(O)=C(/C)F
product: CC1(F)CC(N)=C1O
barrier: 43.6 ± 0.6 kcal/mol
reaction energy: 1.1 ± 0.6 kcal/mol

reactant: C=C(N)/C(O)=C(/C)F
product: CC(=N)/C(O)=C(/C)F
barrier: 62.7 ± 0.6 kcal/mol
reaction energy: -10.2 ± 0.6 kcal/mol

reactant: C=C(N)/C(O)=C(/C)F
product: C=C=C(O)C(=C)N.F
barrier: 78.5 ± 0.6 kcal/mol
reaction energy: 26.8 ± 0.6 kcal/mol

reactant: C1=C2CNSC2CC1
product: SNCC1=CCC=C1
barrier: 53.0 ± 0.7 kcal/mol
reaction energy: 10.2 ± 0.6 kcal/mol

reactant: C1=C2CNSC2CC1
product: NCC1=CCCC1=S
barrier: 70.1 ± 0.6 kcal/mol
reaction energy: -9.0 ± 0.6 kcal/mol

reactant: C1=C2CNSC2CC1
product: C1C[C@H]2SN3C[C@]23C1
barrier: 84.0 ± 0.6 kcal/mol
reaction energy: 23.7 ± 0.6 kcal/mol

reactant: CC(C)(O)N(O)C(C)(O)F
product: CC(=O)N(O)C(C)(C)O.F
barrier: 21.6 ± 0.7 kcal/mol
reaction energy: -1.4 ± 0.7 kcal/mol

reactant: CC(C)(O)N(O)C(C)(O)F
product: C=C(O)N(O)C(C)(C)O.F
barrier: 47.1 ± 0.7 kcal/mol
reaction energy: 19.5 ± 0.7 kcal/mol

reactant: CC(C)(O)N(O)C(C)(O)F
product: CC(C)=O.CC(O)(F)NO
barrier: 67.3 ± 0.7 kcal/mol
reaction energy: 7.6 ± 0.7 kcal/mol

reactant: CC(C)(O)N(O)C(C)(O)F
product: C=C(C)O.CC(O)(F)NO
barrier: 68.4 ± 0.7 kcal/mol
reaction energy: 18.6 ± 0.7 kcal/mol

reactant: CC(C)(O)N(O)C(C)(O)F
product: C=C(C)N(O)C(C)(O)F.O
barrier: 78.5 ± 0.7 kcal/mol
reaction energy: 17.3 ± 0.7 kcal/mol

reactant: CC#CN/C=C/C
product: CC1=CN=CC1C
barrier: 70.5 ± 0.5 kcal/mol
reaction energy: -38.6 ± 0.5 kcal/mol

reactant: C=NN(S)C1OC1=C
product: C=N/[N+]([S-])=C/C(=C)O
barrier: 9.9 ± 0.6 kcal/mol
reaction energy: -29.5 ± 0.6 kcal/mol

reactant: C=NN(S)C1OC1=C
product: C=C(C=O)C/N=N/S
barrier: 52.7 ± 0.6 kcal/mol
reaction energy: -33.0 ± 0.6 kcal/mol

reactant: COC[C@]12C[C@H](N)[C@H]1C2
product: C=C(C/C=C/N)COC
barrier: 58.3 ± 2.1 kcal/mol
reaction energy: -12.2 ± 0.6 kcal/mol

reactant: FC1C=CON1.SC1(Cl)CNC1
product: F[C@H]1C[C@H](SC2(Cl)CNC2)ON1
barrier: 33.5 ± 0.8 kcal/mol
reaction energy: -23.1 ± 0.8 kcal/mol

reactant: FC1C=CON1.SC1(Cl)CNC1
product: F[C@H]1C[C@@H](N2CC(S)(Cl)C2)ON1
barrier: 42.3 ± 0.8 kcal/mol
reaction energy: -22.6 ± 0.8 kcal/mol

reactant: FC1C=CON1.SC1(Cl)CNC1
product: F[C@H]1NOC[C@@H]1SC1(Cl)CNC1
barrier: 59.2 ± 2.2 kcal/mol
reaction energy: -17.6 ± 0.8 kcal/mol